Loss of hydrogen: 12 computed examples (gas phase, electronic energies; products apart, ions in contact; closed-shell steps only; from a machine-learned potential)

reaction energy in kcal/mol
CNSNC | C=NSNC.[H][H] | 30.7 ± 0.3
COC[SH+]CC(C)C | CO[C][SH+]CC(C)C.[H][H] | 69.3 ± 0.6
C=[NH+][BH2-]C | C=NBC.[H][H] | 6.2 ± 0.3
CNCCCCO | CNCCCC=O.[H][H] | 22.4 ± 0.5
[BH3-][SH+]CC1CC1 | BSCC1CC1.[H][H] | -0.7 ± 0.4
CN(C)/C=C/CCO | CN(C)/C=C/CC=O.[H][H] | 25.4 ± 0.6
CC1([SiH3])CCNC(C)(C)N1 | CC12CCN([SiH2]1)C(C)(C)N2.[H][H] | 15.3 ± 0.7
CB(N)CC(C)S | CB(N)CC(C)=S.[H][H] | 28.7 ± 0.5
CN(C)/C=C\[SiH3] | CN1C=C[SiH2]C1.[H][H] | 10.1 ± 0.4
BN[C@H](C)[C@H](O)CC | CC[C@H]1OBN[C@@H]1C.[H][H] | -15.0 ± 0.6
CC(O)OC(O)O | CC(=O)OC(O)O.[H][H] | 9.4 ± 0.3
CN(C)/C=C/F | C=[N+](C)/[C-]=C/F.[H][H] | 74.0 ± 0.4